[R]c1ccccc1 with ozone (addition): calculated barriers against R (electronic energies, gas phase; relative to separate molecules; lowest routes found)

R = isopropyl: CC(C)c1ccccc1.O=[O+][O-] → CC(C)c1cccc(OOO)c1

barrier, reaction energy (kJ/mol)
tert-butyl: 136 ± 9, -190 ± 2
methoxy: 137 ± 9, -189 ± 2
isopropyl: 137 ± 9, -189 ± 2
acetyl: 142 ± 9, -186 ± 2
acetoxy: 142 ± 9, -187 ± 2
difluoromethyl: 144 ± 9, -186 ± 4
carboxy: 144 ± 9, -186 ± 2